Computed reactions and their energies (electronic energies, gas phase; relative to separate molecules; closed-shell steps only; from a machine-learned potential)

Reactions of C=CC(=C)OC.CC(=O)OC(C)=O

| product | reaction energy (kcal/mol) |
|---|---|
| C=C(CCOC(=C)OC(C)=O)OC | 5.5 ± 0.5 |

Reactions of C=CC(=C)OC.CC(=O)OC(=O)CC(N)=O

| product | reaction energy (kcal/mol) |
|---|---|
| C=C(OC)C(C)NC(=O)CC(=O)OC(C)=O | -18.2 ± 1.1 |

Reactions of C=CN(C)C.CC(=O)OC(=O)CCO

| product | reaction energy (kcal/mol) |
|---|---|
| CC(=O)OC(=O)CCOC(C)N(C)C | -15.7 ± 1.0 |

Reactions of C=CN(C)C.CSCC(=O)OC(C)=O

| product | reaction energy (kcal/mol) |
|---|---|
| CSCC(CC(=O)OC(C)=O)N(C)C | -20.9 ± 1.0 |